C=C with 16 partners: lowest calculated barriers found (electronic energies, gas phase; relative to separate molecules; closed-shell steps only)

formaldehyde oxide: C1COOC1, barrier -0.5 ± 0.2 kcal/mol, ΔE -66.0 ± 0.2 kcal/mol
dimethylborane: CCB(C)C, barrier 1.4 ± 0.4 kcal/mol, ΔE -35.1 ± 0.4 kcal/mol
formonitrile oxide: C1=NOCC1, barrier 11.8 ± 0.4 kcal/mol, ΔE -45.7 ± 0.3 kcal/mol
diazomethane: C1CN=NC1, barrier 13.9 ± 0.4 kcal/mol, ΔE -38.3 ± 0.3 kcal/mol
cyclopentadiene: C1=C[C@H]2CC[C@@H]1C2, barrier 18.5 ± 0.3 kcal/mol, ΔE -28.8 ± 0.3 kcal/mol
1-methoxybutadiene: COC1C=CCCC1, barrier 26.4 ± 0.3 kcal/mol, ΔE -42.1 ± 0.3 kcal/mol
pyrrole: C1=C[C@H]2CC[C@@H]1N2, barrier 28.4 ± 0.5 kcal/mol, ΔE -5.8 ± 0.5 kcal/mol
methylenetrimethylphosphorane: CP1(C)(C)CCC1, barrier 28.8 ± 0.5 kcal/mol, ΔE -10.2 ± 0.5 kcal/mol
acetic acid: CCOC(C)=O, barrier 35.5 ± 0.2 kcal/mol, ΔE -18.0 ± 0.2 kcal/mol
hydrogen bromide: CCBr, barrier 36.3 ± 0.2 kcal/mol, ΔE -23.6 ± 0.3 kcal/mol
hydrogen chloride: CCCl, barrier 40.9 ± 0.2 kcal/mol, ΔE -21.4 ± 0.2 kcal/mol
hydrogen fluoride: CCF, barrier 47.5 ± 0.2 kcal/mol, ΔE -15.7 ± 0.2 kcal/mol
hydrogen sulfide: CCS, barrier 48.0 ± 0.2 kcal/mol, ΔE -23.1 ± 0.2 kcal/mol
methylamine: CCNC, barrier 49.2 ± 0.3 kcal/mol, ΔE -20.8 ± 0.3 kcal/mol
trimethylamine: CCCN(C)C, barrier 56.5 ± 0.4 kcal/mol, ΔE -26.3 ± 0.4 kcal/mol
hydrogen cyanide: C=CC=N, barrier 65.2 ± 0.3 kcal/mol, ΔE -13.2 ± 0.3 kcal/mol